Easiest reactions found, calculated (gas phase, electronic energies; relative to separate molecules; products apart, ions in contact; closed-shell steps only; from a machine-learned potential)

reaction, reaction energy, barrier (kcal/mol)
C=CCC(=C)SC >> CS[C@@]12CC[C@@H]1C2  9.0 ± 0.5  55.5 ± 0.5
C=CCC(=C)SC >> CSC1=CCCC1  -21.1 ± 0.5  67.9 ± 0.5
C=CCC(=C)SC >> CSC1C=CCC1  -18.4 ± 0.5  68.3 ± 0.5
C=CCC(=C)SC >> C=C[CH-]C(=C)[SH+]C  64.5 ± 0.6  72.8 ± 0.5
C=CCC(=C)SC >> C=C1CC(C)CS1  -24.1 ± 0.5  84.0 ± 2.1
C=CCC(=C)SC >> C#CCC=C.CS  35.9 ± 0.5  87.6 ± 0.5
CNPN.N=CC1(S)CC1 >> CN(PN)C(N)C1(S)CC1  -13.6 ± 0.7  40.8 ± 0.7
CNPN.N=CC1(S)CC1 >> CN=[PH](N)CC/C(S)=C\N  -24.2 ± 0.7  49.6 ± 2.1
CO[C@@H](C)[C@](C)(F)C(=O)F >> C=C(C(=O)F)C(C)OC.F  10.6 ± 0.7  63.4 ± 0.7
CO[C@@H](C)[C@](C)(F)C(=O)F >> CO/C(C)=C(/C)C(=O)F.F  10.3 ± 0.7  66.7 ± 0.7
CO[C@@H](C)[C@](C)(F)C(=O)F >> C=CC(C)(F)C(=O)F.CO  19.7 ± 0.7  71.3 ± 0.7
CO[C@@H](C)[C@](C)(F)C(=O)F >> CO/C(C)=C(\C)F.O=CF  26.6 ± 0.7  79.2 ± 0.7
CO[C@@H](C)[C@](C)(F)C(=O)F >> COC(C)C(C)(F)F.[C-]#[O+]  6.1 ± 0.7  90.0 ± 0.7
CO[C@@H](C)[C@](C)(F)C(=O)F >> C[C@@H]1OC[C@@]1(C)F.O=CF  22.9 ± 0.7  94.8 ± 2.1
CC1=[NH+]C[BH-](C(=O)O)O1 >> CC1=NC[BH-](C(O)=[OH+])O1  25.1 ± 0.6  35.4 ± 0.6
CC1=[NH+]C[BH-](C(=O)O)O1 >> CC1=[NH+]C[BH-](O)O1.[C-]#[O+]  -3.1 ± 0.6  44.9 ± 0.7
CC1=[NH+]C[BH-](C(=O)O)O1 >> CC1NCB(C(=O)O)O1  -0.5 ± 0.6  49.3 ± 0.6
CC1=[NH+]C[BH-](C(=O)O)O1 >> CB(OC(C)=N)C(=O)O  -3.6 ± 0.6  51.4 ± 0.6
CC1=[NH+]C[BH-](C(=O)O)O1 >> CC1(C(=O)O)NCBO1  3.5 ± 0.6  56.1 ± 0.6
CC1=[NH+]C[BH-](C(=O)O)O1 >> CC1=[NH+]C[BH2-]O1.O=C=O  6.1 ± 0.6  65.6 ± 0.7
C=C=NC(F)F.OC1CNO1 >> C=C[N-]C(F)F.OC1C=[NH+]O1  49.0 ± 2.2  58.3 ± 2.1
C/C=C(\O)C[C@@H]1S[C@@H]1C >> C[C@@H]1[C@H](C)C(=[OH+])C[C@@H]1[S-]  35.5 ± 2.1  49.8 ± 0.7
C/C=C(\O)C[C@@H]1S[C@@H]1C >> C/C=C(O)/C=C/C(C)S  1.7 ± 0.6  58.1 ± 0.6
C/C=C(\O)C[C@@H]1S[C@@H]1C >> C/C=C(\O)C/C=C(\C)S  4.1 ± 0.6  59.2 ± 2.1
C/C=C(\O)C[C@@H]1S[C@@H]1C >> C/C=C(\O)C/C(S)=C\C  2.4 ± 0.6  60.2 ± 2.1
C/C=C(\O)C[C@@H]1S[C@@H]1C >> C=CC(S)C/C(O)=C/C  6.2 ± 0.6  60.9 ± 0.6